Calculated reaction path (gas phase, electronic energies; ±0.6 kcal/mol)

N[C@H]1C[C@H](P)SS1 → N=CCC(P)SS

Start (Å)
N 1.0 -1.9 -1.2
C 0.6 -0.5 -1.0
C -0.7 -0.5 -0.2
C -0.8 0.5 1.0
P -1.3 2.2 0.5
S 0.9 0.3 1.8
S 1.8 0.5 -0.1
H 1.8 -1.9 -1.8
H 1.2 -2.4 -0.3
H 0.5 -0.0 -1.9
H -0.9 -1.5 0.2
H -1.6 -0.3 -0.8
H -1.5 0.1 1.8
H -0.1 2.6 -0.1
H -1.0 2.8 1.7

Saddle point (Å), 41.8 kcal/mol above the start
N 1.0 -1.5 -1.0
C -0.1 -0.8 -1.1
C -1.1 -0.8 -0.1
C -0.6 0.4 0.9
P -1.0 2.0 0.1
S 1.1 0.1 1.5
S 2.4 0.7 0.0
H 1.9 -0.9 -1.1
H 1.1 -2.1 -0.2
H -0.0 -0.0 -1.9
H -1.1 -1.7 0.5
H -2.1 -0.6 -0.5
H -1.3 0.3 1.8
H 0.2 2.2 -0.5
H -0.7 2.8 1.3

Product (Å), 14.3 kcal/mol from the start
N 0.7 -1.9 -1.4
C -0.1 -1.0 -1.2
C -1.0 -0.8 0.0
C -0.6 0.4 0.9
P -1.0 2.0 0.1
S 1.0 0.2 1.7
S 2.4 0.9 0.3
H 2.5 -0.2 -0.4
H 0.7 -2.6 -0.6
H -0.2 -0.2 -1.9
H -0.9 -1.7 0.6
H -2.0 -0.7 -0.3
H -1.3 0.4 1.8
H 0.1 2.1 -0.8
H -0.5 2.9 1.0

Changing bonds at start, saddle and product (Å; atoms numbered as listed): N1-H8 1.01, 1.09, 2.67; C2-S7 1.86, 3.13, 3.46; S7-H8 3.00, 2.01, 1.34


C[C@H]1CO[C@]1(ON)SCN → C=N.C[C@H]1CO[C@@]1(S)ON

Start (Å)
C -0.7 -0.8 2.4
C -1.1 -0.6 1.0
C -1.6 0.9 0.8
O -0.3 1.2 0.1
C 0.1 -0.1 0.1
O 1.4 -0.2 0.6
N 1.8 -1.5 0.7
S -0.0 -0.8 -1.6
C 0.9 0.5 -2.5
N 0.2 1.7 -2.8
H -0.2 -1.8 2.5
H -0.0 -0.1 2.8
H -1.6 -0.9 3.1
H -1.7 -1.3 0.6
H -2.4 1.0 0.1
H -1.7 1.5 1.7
H 2.5 -1.5 1.4
H 2.2 -1.8 -0.2
H 1.8 0.7 -1.8
H 1.3 -0.0 -3.4
H -0.5 1.5 -3.4
H -0.1 2.1 -2.0

Saddle point (Å), 42.4 kcal/mol above the start
C -1.0 -1.0 2.2
C -1.4 -0.6 0.8
C -1.8 0.8 0.6
O -0.7 1.1 -0.2
C -0.2 -0.3 -0.2
O 1.1 -0.1 0.4
N 1.6 -1.5 0.6
S -0.2 -1.1 -1.8
C 1.9 1.0 -2.1
N 0.9 1.8 -2.2
H -0.5 -2.0 2.2
H -0.2 -0.3 2.6
H -1.9 -1.0 2.8
H -2.0 -1.4 0.3
H -2.8 0.9 0.1
H -1.8 1.4 1.5
H 2.6 -1.3 0.8
H 1.6 -1.9 -0.4
H 2.6 1.2 -1.3
H 2.0 0.2 -2.7
H 0.1 1.4 -2.7
H 0.6 2.4 -1.4

Product (Å), 18.9 kcal/mol from the start
C -0.9 -1.4 2.2
C -1.4 -0.8 0.9
C -1.8 0.7 1.0
O -0.5 1.0 0.3
C -0.3 -0.3 -0.1
O 1.0 -0.6 0.2
N 1.2 -2.0 -0.1
S -0.8 -0.6 -1.8
C 1.9 2.3 -1.5
N 1.5 1.9 -2.7
H -0.5 -2.4 2.0
H -0.1 -0.8 2.6
H -1.7 -1.5 2.9
H -2.2 -1.4 0.4
H -2.6 1.0 0.4
H -1.8 1.1 2.0
H 2.1 -2.2 0.4
H 1.5 -2.1 -1.1
H 2.5 3.2 -1.4
H 1.7 1.7 -0.7
H 0.1 0.3 -2.3
H 1.7 2.6 -3.4

Changing bonds at start, saddle and product (Å; atoms numbered as listed): S8-C9 1.84, 2.95, 4.01; N10-H21 1.01, 1.02, 2.17; S8-H21 2.99, 2.63, 1.35